Calculated relative energies of isomers, eV (gas phase, electronic energies; best shapes found; machine-learned potential)

isomer,energy
N=CC1=NCCC1,0.00
C=C/N=C(\C)C=N,0.71 ± 0.02
C=C(C=N)N1CC1,1.57 ± 0.02
C=C1C=[NH+]CC[N-]1,2.00 ± 0.09
C1=C(N2CC2)CN1,2.59 ± 0.02

---

isomer,energy
C/C(=C/C=O)CO/N=C\N,0.00
C=C(C)[C@@H](C=O)[C@@H](N)N=O,0.76 ± 0.03
C=C1C[C@@H](O)[C@H]1[C@@H](N)N=O,1.30 ± 0.03
C=C(C)/C(=C/[O-])C(N)[NH+]=O,1.31 ± 0.03

---

isomer,energy
COC(C)(C)C(=O)F,0.00
CO/C(C)=C(\F)OC,1.64 ± 0.02
C=[O+][C-](C)C(F)OC,3.48 ± 0.02

---

isomer,energy
C/C=C(\CC)OC,0.00
CCCC1(O)CC1,0.03 ± 0.01
C/C=C(/CC)OC,0.09 ± 0.01
C=CC(CC)OC,0.22 ± 0.01
CCC1(OC)CC1,0.47 ± 0.01